[1,3] hydrogen shift: 6 computed examples (electronic energies, gas phase; closed-shell steps only; from a machine-learned potential, ±0.7 kcal/mol)

(barrier, reaction energy; kcal/mol)
- C#CCC(=O)NC → C#C/C=C(/O)NC: 60, 19
- S/C=C1/NCCCO1 → SCC1=NCCCO1: 49, -13
- C=C1OC(=O)CCC12C=N2 → C=C1OC(O)=CCC12C=N2: 73, 20
- O=C1NC(=O)C(C(F)F)N1 → O=c1[nH]c(O)c(C(F)F)[nH]1: 80, 21
- CCNC(=O)CP(C)(C)=O → CCN/C(O)=C\P(C)(C)=O: 57, 19
- CN(C)CNC(=O)CC(=O)OO → CN(C)CNC(=O)/C=C(\O)OO: 73, 14